[R]NC(=O)NCCl ([1,3] hydrogen shift): calculated barriers against R (electronic energies, gas phase; closed-shell steps only; lowest routes found; from a machine-learned potential, ±2 kJ/mol)

R = amino: NNC(=O)NCCl → NN/C(O)=N\CCl

| R | barrier (kJ/mol) | reaction energy (kJ/mol) |
|---|---|---|
| H | 187 | 54 |
| bromo | 190 | 55 |
| amino | 191 | 64 |
| fluoromethyl | 192 | 61 |
| methylsulfonyl | 213 | 79 |